Ring opening, calculated barrier and reaction energy (gas phase, no zero-point energy)

barrier, reaction energy in kcal/mol
C#C[C@H](C)[C@@H]1C(=S)[C@@H]1N>>C#CC(C)/C=C(\[S-])C=[NH2+]  4.7 ± 0.6  -18.2 ± 0.6
CS/C(Cl)=C(\Cl)C1=CCC1N>>C=CC(=C/N)/C(Cl)=C(\Cl)SC  27.0 ± 0.8  -12.1 ± 0.8
CNP(F)/C(F)=N/N1N=CN1>>CNP(F)/C(F)=N/N=N/C=N  16.9 ± 0.8  -28.4 ± 0.8
CCN1C(C)=CC1O>>CC/N=C(C)/C=C/O  21.0 ± 0.6  -14.6 ± 0.6
CCS/C(C)=C1/CO1>>C=C([O-])/C(C)=[S+]\CC  28.0 ± 2.1  4.4 ± 0.6
O=CC1=C(S)C1>>C=C([C]S)C=O  35.0 ± 0.4  14.8 ± 0.4
CCN1C(C)=CC1O>>CC/N=C(C)\C=C\O  32.4 ± 0.6  -15.0 ± 0.6
O=C=C=NC1(Br)CC1=O>>C=C([O-])C(Br)=[N+]=C=C=O  25.1 ± 2.1  4.4 ± 2.1
FC1(Cl)C=CC1>>C=C/C=C(/F)Cl  40.5 ± 0.5  -6.8 ± 0.4
O=NC1=CCS1>>C=CC(=S)N=O  29.8 ± 2.0  0.5 ± 2.0
PC1=C2CCC2O1>>O=C(P)C1=CCC1  17.1 ± 0.5  -46.4 ± 0.5
FC1=CCC(Br)=C=C1Br>>C=C/C(F)=C(/Br)C#CBr  32.0 ± 0.7  -2.8 ± 0.7